Calculated relative energies of isomers, kcal/mol (gas phase, no zero-point energy; best shapes found; from a machine-learned potential)

| isomer | energy |
|---|---|
| N=[PH](O)C1(S)CCC1 | 0.0 |
| CCCC(=S)PNO | 46.3 ± 0.6 |
| ONPC1(S)CCC1 | 54.7 ± 0.6 |
| CCCC(=[SH+])PN[O-] | 78.6 ± 2.1 |